[1,5] hydrogen shift: 13 computed examples (gas phase, no zero-point energy; closed-shell steps only; ±0.6 kcal/mol)

barrier, reaction energy in kcal/mol
C/C(N)=C(/C(=O)C#N)P(N)Br | CC(=N)/C(=C(\O)C#N)P(N)Br | 9 | 8
CCOC(=C=CP)/N=N\C | C=N/N=C(\C=C/P)OCC | 18 | -41
C=C(OCC)/C(S)=C\S | CCO/C(C)=C(\S)C=S | 21 | -1
C=C/N=C(\O)C(N)([SiH3])[SiH3] | C/C=N\C(=O)C(N)([SiH3])[SiH3] | 24 | -10
C/C(CO)=N\C=O | C=C(CO)/N=C\O | 32 | 9
CC/C(N)=C/C=C(C)C | CCC(=N)/C=C\C(C)C | 35 | 3
NC1=C(Cl)CC=C1 | NC1=CC=CC1Cl | 37 | 3
CS(=O)C1CC(=O)NC1=O | C[S+](O)C1CC([O-])=NC1=O | 39 | 38
C/C=C(C#N)/N=C(\C)N | C=C(N)/N=C(/C#N)CC | 45 | 14
FC1=C(C(=S)Cl)C1 | FC1=CC/1=C(\S)Cl | 46 | 10
C=C=C(Cl)/C(N)=C(/C)NCC | C=C/C(Cl)=C(/N)C(=C)NCC | 49 | -22
CC([SiH3])C#CN=O | CC([SiH3])=C=C=NO | 52 | -13
C/N=C1/CCC(F)=C1C | CNC1=C(C)C(F)=CC1 | 84 | 4